Lowest calculated barriers found (electronic energies, gas phase; products apart; ±0.5 kcal/mol)

Reactions of CO/C(N)=C(\CO)NO

| product | barrier (kcal/mol) | reaction energy (kcal/mol) | kind |
|---|---|---|---|
| COC(=N)C(=N)CO.O | 18 | -39 | loss of water |

Reactions of C=CC#CC(=C=C(C)C)OC

| product | barrier (kcal/mol) | reaction energy (kcal/mol) | kind |
|---|---|---|---|
| COC1=C=C=CCC1=C(C)C | 48 | +16 | ring closure (ring of 6) |
| C=CC#CC#CC(C)C.C=O | 50 | +8 | loss of formaldehyde |
| C=CC=C=C=C=C(C)C.C=O | 53 | +13 | loss of formaldehyde |